[1,3] hydrogen shift: 6 computed examples (gas phase, electronic energies; closed-shell steps only; machine-learned potential, ±2 kJ/mol)

(reaction energy; kJ/mol)
CCC(=C=CN)N=O → CC/C(=C\C=N)N=O: -74
NC(=O)ONC=O → N=C(O)ONC=O: +85
C/C=C/C(C)C(=S)CC → C/C=C/C(C)=C(/S)CC: -9
CC1=NC(C)CC(=O)C1 → CC1=NC(C)CC(O)=C1: +22
C/C=C/[C@](N)(F)[C@@H]1CO1 → C/C=C/C([NH3+])(F)[C-]1CO1: +309
C=C(CF)SCC → C=C([CH-]F)[SH+]CC: +312